Calculated reaction path (gas phase, electronic energies; ±3 kJ/mol)

CP(C)C(Br)c1ccccc1 → Br/C=C1/C=CC=CC1.C=PC

Reactant (Å):
C 0.84 -1.41 -0.58
C 0.54 -2.69 -1.04
C -0.56 -2.90 -1.86
C -1.36 -1.82 -2.22
C -1.06 -0.54 -1.76
C 0.04 -0.32 -0.94
C 0.27 1.07 -0.41
P -0.63 1.32 1.19
C 0.38 0.34 2.36
C -0.10 3.01 1.64
Br 2.18 1.52 -0.38
H 1.71 -1.25 0.04
H 1.17 -3.52 -0.75
H -0.79 -3.89 -2.22
H -2.22 -1.97 -2.87
H -1.69 0.29 -2.04
H -0.15 1.79 -1.11
H 0.02 0.54 3.36
H 1.44 0.61 2.30
H 0.26 -0.72 2.16
H -0.49 3.23 2.63
H 0.99 3.11 1.65
H -0.52 3.73 0.94

Transition state (Å), 293 kJ/mol above it:
C 0.91 -1.06 -0.45
C 0.53 -2.46 -0.61
C -0.65 -2.80 -1.16
C -1.52 -1.78 -1.68
C -1.15 -0.47 -1.68
C 0.12 -0.07 -1.16
C 0.37 1.28 -1.00
P -0.76 1.47 1.21
C -0.04 0.13 1.99
C 0.30 2.87 1.80
Br 2.15 1.88 -0.73
H 1.98 -0.87 -0.44
H 1.20 -3.22 -0.23
H -0.95 -3.84 -1.24
H -2.48 -2.07 -2.10
H -1.80 0.28 -2.11
H -0.22 2.02 -1.52
H -0.65 -0.76 2.15
H 0.83 0.23 2.63
H 0.62 -0.71 0.69
H -0.17 3.27 2.69
H 1.31 2.55 2.03
H 0.33 3.65 1.04

Product (Å), at 237 kJ/mol:
C 1.27 -0.84 -0.71
C 0.64 -2.19 -0.60
C -0.59 -2.45 -1.05
C -1.39 -1.42 -1.69
C -0.93 -0.16 -1.82
C 0.39 0.22 -1.34
C 0.77 1.50 -1.45
P -1.33 0.95 1.74
C -0.49 -0.35 2.34
C -0.25 2.38 2.15
Br 2.44 2.12 -0.84
H 2.20 -0.91 -1.30
H 1.23 -2.97 -0.13
H -1.01 -3.45 -0.95
H -2.38 -1.67 -2.05
H -1.54 0.60 -2.29
H 0.16 2.27 -1.90
H -0.89 -1.35 2.22
H 0.47 -0.27 2.84
H 1.59 -0.50 0.28
H -0.82 3.12 2.70
H 0.62 2.08 2.73
H 0.09 2.84 1.22

Changing bonds at start, saddle and product (Å; atoms numbered as listed): C7–P8 1.86, 2.50, 3.86; C9–H20 1.09, 1.69, 2.93; C1–H20 2.88, 1.22, 1.09